Calculated reactions, lowest barriers found (gas phase, electronic energies; relative to the pair in contact; products in contact)

{
  "reactant": "N#CC=O.[Cl-]",
  "reactions_kcal_mol": [
    {
      "product": "O=CCl.[C-]#N",
      "reaction_energy": 19.1,
      "barrier": 25.7,
      "error": 0.3,
      "type": "substitution at carbon"
    }
  ]
}


{
  "reactant": "Fc1ccc(-c2ccco2)cc1.[OH3+]",
  "reactions_kcal_mol": [
    {
      "product": "FC1C=CC(=C2C=CC=[O+]2)C=C1.O",
      "reaction_energy": -1.3,
      "barrier": 8.8,
      "error": 0.9,
      "type": "hydrogen transfer between molecules"
    }
  ]
}